Computed barriers for different R in [R]C(=O)CCC(=O)C#N (gas phase, electronic energies; lowest routes found; ±0.7 kcal/mol)

R = methylthio: CSC(=O)CCC(=O)C#N → CSC1(O)CC=C(C#N)O1

| R | barrier (kcal/mol) | reaction energy (kcal/mol) |
|---|---|---|
| methylthio | 42 | +13 |
| 4-methylphenyl | 38 | +6 |
| H | 44 | +1 |
| mercapto | 44 | +12 |
| methoxymethyl | 40 | 0 |
| fluoromethyl | 44 | +2 |